Computed reactions and their energies (electronic energies, gas phase; products apart; closed-shell steps only; ±0.6 kcal/mol)

reactant: C/[CH:1]=C(\F)[N:2](C)[CH2:3][OH:4]
product: C[CH2:1]/C(F)=[N:2]/C.[CH2:3]=[O:4]
bonds: broken N2–C3, O4–H5; formed C1–H5
reaction energy: 8.6 kcal/mol

reactant: C/[CH:1]=C(\F)[N:2](C)[CH2:3][OH:4]
product: C[CH2:1]/C(F)=[N:2]\C.[CH2:3]=[O:4]
bonds: broken N2–C3, O4–H5; formed C1–H5
reaction energy: 11.2 kcal/mol

reactant: C/C=C(\F)[N:1](C)[CH2:2][OH:3]
product: C/C=C(\F)[NH:1]C.[CH2:2]=[O:3]
bonds: broken N1–C2, O3–H4; formed N1–H4
reaction energy: 18.5 kcal/mol

reactant: CN(/[C:2](F)=[CH:1]/C)[CH2:3][OH:4]
product: CN([CH:2](F)[CH2:1]C)[CH:3]=[O:4]
bonds: broken C3–H5, O4–H6; formed C1–H5, C2–H6
reaction energy: -25.6 kcal/mol

reactant: CN(C[OH:3])/[C:2](F)=[CH:1]/C
product: CN1C[O:3][C@@H:1](C)[C@@H:2]1F
bonds: broken O3–H4; formed C1–O3, C2–H4
reaction energy: -9.1 kcal/mol

reactant: O=[C:2]=C/C=[CH:1]\Br
product: O=[C:2]1C=C[CH:1]1Br
bonds: formed C1–C2
reaction energy: 4.3 kcal/mol

reactant: O=[C:3]=C/[CH:2]=[CH:1]\[Br:4]
product: O=[C:3](C=[C:2]=[CH2:1])[Br:4]
bonds: broken C1–Br4, C2–H5; formed C1–H5, C3–Br4
reaction energy: 4.1 kcal/mol

reactant: O=[C:3]=[CH:2]/C=[CH:1]\[Br:4]
product: O=[C:3]([CH:2]1C=[CH:1]1)[Br:4]
bonds: broken C1–Br4; formed C1–C2, C3–Br4
reaction energy: 22.1 kcal/mol

reactant: Br/C=[CH:1]\C=[C:2]=[O:3]
product: Br/C=[C:1]1C=[C:2]\1[OH:3]
bonds: broken C1–H4; formed C1–C2, O3–H4
reaction energy: 45.4 kcal/mol

reactant: CS[C:1](C=[NH:3])=[C:2]=C=O
product: CS[C:1]1([CH:2]=C=O)C=[N:3]1
bonds: broken N3–H4; formed C1–N3, C2–H4
reaction energy: 14.2 kcal/mol

reactant: CS[C:1](=C=[C:2]=O)[CH:3]=[NH:4]
product: CS[C:1]#C[CH:2]=O.[CH:3]#[N:4]
bonds: broken C1–C3, N4–H5; formed C2–H5
reaction energy: 13.9 kcal/mol

reactant: N=C[C:3](=C=[C:4]=O)[S:2][CH3:1]
product: N=C[C:3]#C[CH:4]=O.[CH2:1]=[S:2]
bonds: broken C1–H5, S2–C3; formed C4–H5
reaction energy: 35.2 kcal/mol

reactant: O=C=C=[C:3](C=[NH:4])[S:2][CH3:1]
product: O=C=C=[C:3]=C[NH2:4].[CH2:1]=[S:2]
bonds: broken C1–H5, S2–C3; formed N4–H5
reaction energy: 41.2 kcal/mol

reactant: C=C1OC[SiH2][CH:2]([F:3])[CH2:1]1
product: C=C1OC[SiH2][CH:2]=[CH:1]1.[FH:3]
bonds: broken C1–H4, C2–F3; formed F3–H4
reaction energy: 2.5 kcal/mol

reactant: C=C1CC(F)[SiH2:1][CH2:2][O:3]1
product: C=C1C[C@H](F)[Si@@H:1]([CH3:2])[O:3]1
bonds: broken Si1–H4, C2–O3; formed Si1–O3, C2–H4
reaction energy: -47.5 kcal/mol

reactant: C=C1C[CH:1]([F:2])[SiH2:3]CO1
product: C=C1C[CH:1]=[SiH:3]CO1.[FH:2]
bonds: broken C1–F2, Si3–H4; formed F2–H4
reaction energy: 32.8 kcal/mol

reactant: FC1C[C:2](=[CH2:1])[O:3]C[SiH2]1
product: FC(C[C:2]#[CH:1])[SiH2]C[OH:3]
bonds: broken C1–H4, C2–O3; formed O3–H4
reaction energy: 26.3 kcal/mol

reactant: C=[C:1]1[CH2:2]C(F)[SiH2]C[O:3]1
product: C=[C:1]=[CH:2]C(F)[SiH2]C[OH:3]
bonds: broken C1–O3, C2–H4; formed O3–H4
reaction energy: 26.2 kcal/mol